Lowest calculated barriers found (gas phase, electronic energies; reactants and products apart; closed-shell steps only; from a machine-learned potential)

{
 "reactant": "CC(=O)C1CN1.P",
 "reactions_kcal_mol": [
  {
   "product": "C[C@](O)(P)[C@@H]1CN1",
   "reaction_energy": -9,
   "barrier": 51,
   "error": 1,
   "type": "addition"
  },
  {
   "product": "C[C@H](OP)[C@H]1CN1",
   "reaction_energy": -12,
   "barrier": 67,
   "error": 1,
   "type": "addition"
  },
  {
   "product": "C[C@H](OP)[C@@H]1CN1",
   "reaction_energy": -11,
   "barrier": 67,
   "error": 1,
   "type": "addition"
  },
  {
   "product": "C.O=C(P)C1CN1",
   "reaction_energy": 0,
   "barrier": 79,
   "error": 1
  }
 ]
}

{
 "reactant": "CC(C)C1CN1.P",
 "reactions_kcal_mol": [
  {
   "product": "CC(C)C(C)NP",
   "reaction_energy": -37,
   "barrier": 67,
   "error": 2
  }
 ]
}

{
 "reactant": "CC(=O)OC1CN1.P",
 "reactions_kcal_mol": [
  {
   "product": "C[C@](O)(P)O[C@H]1CN1",
   "reaction_energy": 4,
   "barrier": 55,
   "error": 1,
   "type": "addition"
  },
  {
   "product": "C[C@H](OP)O[C@H]1CN1",
   "reaction_energy": -1,
   "barrier": 67,
   "error": 1,
   "type": "addition"
  },
  {
   "product": "CC=O.POC1CN1",
   "reaction_energy": 9,
   "barrier": 72,
   "error": 1
  }
 ]
}

{
 "reactant": "C1CC(C2CN2)C1.P",
 "reactions_kcal_mol": [
  {
   "product": "NC(CP)C1CCC1",
   "reaction_energy": -35,
   "barrier": 65,
   "error": 2
  },
  {
   "product": "CC(NP)C1CCC1",
   "reaction_energy": -38,
   "barrier": 66,
   "error": 2
  }
 ]
}

{
 "reactant": "C1CC1C1CN1.O=P(O)(O)O",
 "reactions_kcal_mol": [
  {
   "product": "OP1(O)(O)NCC(C2CC2)O1",
   "reaction_energy": -20,
   "barrier": 46,
   "error": 1
  },
  {
   "product": "O=P(O)(O)OCCCC1CN1",
   "reaction_energy": -22,
   "barrier": 54,
   "error": 1
  },
  {
   "product": "OP1(O)(O)NC(C2CC2)CO1",
   "reaction_energy": -11,
   "barrier": 58,
   "error": 1
  }
 ]
}

{
 "reactant": "C1CN1.O=P(O)(O)O",
 "reactions_kcal_mol": [
  {
   "product": "OP(O)(O)(O)N1CC1",
   "reaction_energy": 9,
   "barrier": 26,
   "error": 1,
   "type": "addition"
  },
  {
   "product": "NCCOP(=O)(O)O",
   "reaction_energy": -27,
   "barrier": 30,
   "error": 1
  }
 ]
}